Computed reactant, transition state and product (gas phase, electronic energies; machine-learned potential, ±0.02 eV)

C/C=C(\N)CCO → C=C(N)CC.C=O (loss of formaldehyde)

Reactant (Å):
C 1.244 -0.996 1.916
C 1.121 -0.341 0.572
C 0.071 -0.514 -0.249
N -0.994 -1.364 0.054
C -0.048 0.199 -1.562
C -0.960 1.417 -1.445
O -0.441 2.375 -0.545
H 0.314 -0.929 2.488
H 1.494 -2.057 1.831
H 2.021 -0.523 2.512
H 1.941 0.264 0.213
H -1.089 -1.602 1.028
H -1.877 -1.091 -0.347
H -0.444 -0.481 -2.320
H 0.937 0.532 -1.886
H -1.050 1.912 -2.409
H -1.966 1.109 -1.136
H -0.088 1.890 0.208

Transition state (Å), 1.58 eV above it:
C 1.024 -0.570 1.924
C 0.978 -0.016 0.515
C 0.054 -0.611 -0.425
N -0.878 -1.472 -0.005
C -0.081 0.050 -1.673
C -0.920 1.530 -1.216
O -0.373 2.166 -0.224
H 0.059 -0.469 2.422
H 1.319 -1.621 1.948
H 1.743 -0.014 2.520
H 1.959 0.114 0.064
H -0.911 -1.762 0.954
H -1.641 -1.728 -0.604
H -0.710 -0.433 -2.414
H 0.857 0.411 -2.077
H -0.865 2.023 -2.198
H -1.941 1.136 -1.046
H 0.514 1.068 0.459

Product (Å), at +0.71 eV:
C 1.666 -0.789 1.504
C 1.036 0.100 0.434
C -0.075 -0.582 -0.311
N -1.139 -0.980 0.494
C -0.018 -0.827 -1.629
C -1.465 1.991 -1.097
O -1.904 2.018 0.028
H 0.939 -1.061 2.266
H 2.043 -1.710 1.062
H 2.494 -0.275 1.988
H 1.792 0.420 -0.282
H -1.385 -0.297 1.196
H -1.956 -1.267 -0.020
H -0.830 -1.323 -2.145
H 0.868 -0.583 -2.193
H -0.460 2.366 -1.335
H -2.052 1.596 -1.938
H 0.631 1.002 0.903

Bond lengths, start to saddle to product (Å; atoms in order): C5-C6 1.53, 1.76, 3.21; O7-H18 0.96, 1.57, 2.87; C2-H18 2.56, 1.18, 1.09


C=C=NC(=C)C → C=C1CC(C)=N1 (ring closure (ring of 4))

Reactant (Å):
C -1.146 2.586 0.059
C -0.329 1.589 -0.185
N 0.491 0.722 -0.445
C 0.291 -0.657 -0.149
C -0.800 -1.304 -0.558
C 1.445 -1.279 0.565
H -1.910 2.841 -0.658
H -1.060 3.146 0.976
H -1.586 -0.792 -1.093
H -0.904 -2.362 -0.374
H 1.274 -2.340 0.716
H 2.359 -1.141 -0.012
H 1.595 -0.802 1.534

Transition state (Å), 1.55 eV above it:
C -1.431 2.123 0.114
C -0.519 1.256 -0.279
N 0.740 0.891 -0.344
C 0.546 -0.431 -0.130
C -0.758 -0.773 -0.531
C 1.571 -1.283 0.531
H -2.465 2.005 -0.166
H -1.138 2.960 0.732
H -1.053 -0.467 -1.525
H -1.298 -1.620 -0.120
H 1.334 -2.339 0.438
H 2.537 -1.087 0.068
H 1.660 -1.028 1.587

Product (Å), at -0.20 eV:
C -1.483 2.079 -0.317
C -0.712 1.017 -0.128
N 0.711 0.927 0.056
C 0.623 -0.368 0.147
C -0.876 -0.493 -0.025
C 1.717 -1.343 0.343
H -2.548 1.972 -0.447
H -1.046 3.067 -0.345
H -1.215 -1.004 -0.925
H -1.427 -0.855 0.841
H 1.745 -2.050 -0.486
H 2.670 -0.824 0.405
H 1.559 -1.919 1.255

Changing bonds at start, saddle and product (Å; atoms numbered as listed): C2-C5 2.95, 2.06, 1.52